Substituent effects on [R]C1CC(=O)NC1=O ([1,3] hydrogen shift), computed (electronic energies, gas phase; closed-shell steps only; lowest routes found; from a machine-learned potential)

R = cyclopropyl: O=C1CC(C2CC2)C(=O)N1 → O=C1N=C(O)CC1C1CC1

R,barrier / kcal/mol,reaction energy / kcal/mol
carbamoyl,53.2 ± 0.7,14.8 ± 0.7
acetamido,53.2 ± 0.8,14.9 ± 0.8
formyl,53.4 ± 0.7,14.9 ± 0.6
dimethylamino,53.4 ± 0.7,16.1 ± 0.7
acetyl,53.5 ± 0.7,14.9 ± 0.7
methylsulfinyl,53.5 ± 0.7,14.8 ± 0.7
dihydroxyboryl,53.5 ± 0.7,15.3 ± 0.7
amino,53.6 ± 0.6,15.9 ± 0.6
hydroxy,53.6 ± 0.6,15.6 ± 0.6
methoxy,53.7 ± 0.6,16.1 ± 0.6
methoxycarbonyl,53.8 ± 0.8,15.2 ± 0.8
trifluoromethoxy,53.8 ± 0.8,15.4 ± 0.8
2-furyl,53.8 ± 0.9,15.8 ± 0.8
methylsulfonyl,53.9 ± 0.8,14.9 ± 0.8
methoxymethyl,53.9 ± 0.7,16.2 ± 0.7
cyclopropyl,53.9 ± 0.7,15.9 ± 0.7
fluoro,53.9 ± 0.6,15.9 ± 0.6
propargyl,54.0 ± 0.7,16.1 ± 0.7
fluoromethyl,54.0 ± 0.6,15.9 ± 0.6
oxiranyl,54.0 ± 0.7,15.9 ± 0.7
4-chlorophenyl,54.0 ± 1.0,15.8 ± 1.0
isopropyl,54.0 ± 0.7,16.2 ± 0.7
hydroxymethyl,54.0 ± 0.6,15.8 ± 0.6
cyano,54.0 ± 0.6,14.9 ± 0.6
4-cyanophenyl,54.0 ± 1.1,15.6 ± 1.1
phenyl,54.0 ± 0.9,16.0 ± 0.9
chloro,54.0 ± 0.6,15.7 ± 0.6
cyclobutyl,54.0 ± 0.8,16.2 ± 0.8
methyl,54.1 ± 0.6,16.2 ± 0.6
4-pyridyl,54.1 ± 0.9,15.7 ± 0.9
tert-butyl,54.1 ± 0.8,16.2 ± 0.8
dimethylphosphino,54.1 ± 0.7,15.9 ± 0.7
ethyl,54.1 ± 0.6,16.3 ± 0.6
mercapto,54.2 ± 0.6,15.7 ± 0.6
bromo,54.2 ± 0.6,15.7 ± 0.6
trifluoromethyl,54.2 ± 0.8,15.3 ± 0.8
H,54.3 ± 0.5,16.2 ± 0.5
methylthio,54.3 ± 0.6,16.0 ± 0.6
chloromethyl,54.3 ± 0.6,15.8 ± 0.6
silyl,54.3 ± 0.6,15.9 ± 0.6
trimethylsilyl,54.4 ± 0.8,16.2 ± 0.8
vinyl,54.5 ± 0.7,16.4 ± 0.6
2-hydroxyethyl,55.3 ± 0.7,16.4 ± 0.7
difluoromethyl,57.0 ± 0.7,15.3 ± 0.7
benzyl,57.2 ± 1.0,15.9 ± 1.0
cyanomethyl,57.2 ± 0.7,15.4 ± 0.7